Computed reactions and their energies (gas phase, no zero-point energy; reactants and products apart; machine-learned potential)

Start: CSC1(C)C[SiH2]1

| product | reaction energy (kJ/mol) |
|---|---|
| C=C(C[SiH3])SC | -42 ± 2 |
| C[SH+]C1(C)C[SiH-]1 | +196 ± 2 |
| C=[S+][C-](C)C[SiH3] | +94 ± 2 |
| C=C(C)[SiH2]SC | -132 ± 2 |
| C[SiH2]CC(C)=S | -112 ± 2 |
| CCC1(C)[SiH2]S1 | -121 ± 2 |
| C[SiH2]C1(C)CS1 | -99 ± 2 |

Start: CNC1=C(Cl)CCC1CS

| product | reaction energy (kJ/mol) |
|---|---|
| CN[C@@]12SC[C@@H]1CC[C@H]2Cl | -11 ± 3 |
| C=C1CCC(Cl)=C1NC.S | +69 ± 3 |
| C=S.CNC1=C(Cl)CCC1 | +115 ± 3 |

Start: C[C@@H]1O[C@@H](CO)N1O

| product | reaction energy (kJ/mol) |
|---|---|
| C/C=N\O.O=CCO | -22 ± 2 |
| C/C=N/O.O=CCO | -22 ± 2 |
| CC=O.OC/C=N\O | -12 ± 2 |

Start: CC(N)(O)C1=CCC1(C)C

| product | reaction energy (kJ/mol) |
|---|---|
| CC(=O)C1=CCC1(C)C.N | +21 ± 3 |
| CC(=N)C1=CCC1(C)C.O | +35 ± 3 |
| C=C(C)C/C=C/C(C)(N)O | -15 ± 3 |
| CC(N)=O.CC1(C)C=CC1 | +6 ± 3 |
| C.CC1=CC=C1C(C)(N)O | +238 ± 3 |

Start: C[C@@H]1C[C@H](C#CC(=N)Cl)O1

| product | reaction energy (kJ/mol) |
|---|---|
| C[C@@H]1C[C@H](C#CC#N)O1.Cl | +6 ± 3 |
| C=CC#CC(=N)Cl.CC=O | +22 ± 3 |
| C=CC.N=C(Cl)C#CC=O | +52 ± 3 |
| C=CCC(O)C#CC(=N)Cl | -19 ± 3 |
| C[C@@H]1C[C@H](/C=C2N=C/2Cl)O1 | +84 ± 3 |
| C[C@H]1O[C@H]2C(=C=C(N)Cl)[C@@H]12 | +122 ± 3 |
| CC(O)/C=C/C#CC(=N)Cl | -50 ± 3 |
| C#C[C@H]1C[C@@H](C)O1.N#CCl | +90 ± 3 |

Start: N=C1OC1(O)P.NC#CNCO

| product | reaction energy (kJ/mol) |
|---|---|
| N=C(O)C(=O)P.N=C[C]NCO | -103 ± 4 |
| N=C=C(NCO)[C@@]1(N)O[C@@]1(O)P | -160 ± 4 |